Computed reactant, transition state and product (gas phase, no zero-point energy; machine-learned potential, ±3 kJ/mol)

CC(N)(C=C=C/C=C\O)ON → C/C(N)=C/C=C\C=C/O.N=O

23
reactant, positions in Å
C 2.28 0.03 -0.98
C 1.37 -0.30 0.19
N 0.81 0.92 0.71
C 0.25 -1.21 -0.26
C -1.01 -0.93 -0.07
C -2.24 -0.49 0.09
C -2.90 0.43 -0.84
C -2.32 1.48 -1.44
O -1.06 1.92 -1.32
O 2.24 -0.99 1.10
N 1.61 -1.42 2.30
H 3.11 0.65 -0.63
H 2.69 -0.88 -1.39
H 1.72 0.56 -1.75
H 1.54 1.55 1.00
H 0.20 0.74 1.50
H 0.55 -2.11 -0.79
H -2.80 -0.84 0.95
H -3.96 0.28 -1.03
H -2.89 2.09 -2.12
H -0.55 1.47 -0.62
H 0.75 -1.90 2.03
H 1.33 -0.58 2.80

23
transition state, 157 kJ/mol above the reactant
C 2.77 0.39 -0.70
C 1.42 0.30 -0.07
N 1.06 1.34 0.73
C 0.44 -0.60 -0.51
C -0.67 -0.81 0.31
C -1.99 -0.64 0.45
C -2.94 -0.01 -0.45
C -2.71 0.63 -1.61
O -1.53 0.84 -2.22
O 1.92 -1.21 1.33
N 0.94 -1.36 2.13
H 3.52 0.65 0.05
H 3.04 -0.57 -1.13
H 2.78 1.15 -1.47
H 1.78 1.84 1.23
H 0.15 1.31 1.16
H 0.76 -1.36 -1.21
H -2.43 -1.04 1.36
H -3.98 -0.04 -0.15
H -3.53 1.07 -2.17
H -0.82 0.43 -1.70
H -0.09 -1.38 1.41
H 0.81 -0.47 2.66

23
product, 25 kJ/mol relative to the reactant
C 2.35 0.30 -1.05
C 1.03 0.08 -0.37
N 0.63 1.12 0.44
C 0.37 -1.10 -0.46
C -0.84 -1.49 0.25
C -1.96 -0.79 0.57
C -2.41 0.53 0.14
C -2.16 1.16 -1.03
O -1.38 0.74 -2.04
O 2.80 -0.57 2.27
N 1.72 -0.91 2.69
H 3.11 0.55 -0.31
H 2.66 -0.59 -1.58
H 2.28 1.13 -1.76
H 1.10 2.00 0.28
H -0.37 1.23 0.59
H 0.88 -1.88 -1.00
H -2.65 -1.30 1.22
H -3.14 1.02 0.77
H -2.63 2.10 -1.25
H -0.85 -0.03 -1.76
H -0.84 -2.52 0.58
H 0.99 -0.32 2.22

Bond lengths, start to saddle to product (Å; atoms in order): C2–O10 1.44, 2.11, 3.24; N11–H22 1.02, 1.26, 3.68; C5–H22 2.91, 1.36, 1.08


CP1CCCC(=O)C1 → C=PCCCC(=C)O

19
reactant, positions in Å
C -2.05 0.34 1.18
P -0.26 0.15 1.53
C 0.45 1.33 0.29
C 1.58 0.67 -0.51
C 1.01 -0.35 -1.49
C -0.10 -1.18 -0.86
O -1.08 -1.52 -1.49
C 0.06 -1.45 0.60
H -2.29 0.15 0.13
H -2.62 -0.35 1.80
H -2.35 1.35 1.44
H -0.33 1.67 -0.40
H 0.82 2.20 0.83
H 2.15 1.42 -1.06
H 2.28 0.19 0.18
H 1.78 -1.03 -1.84
H 0.58 0.14 -2.37
H 1.07 -1.77 0.84
H -0.65 -2.20 0.94

19
transition state, 198 kJ/mol above the reactant
C -2.05 0.39 1.09
P -0.42 0.24 1.58
C 0.45 1.37 0.39
C 1.55 0.69 -0.43
C 0.94 -0.33 -1.41
C -0.08 -1.15 -0.68
O -1.34 -1.04 -1.07
C 0.20 -1.68 0.56
H -1.86 -0.65 -0.25
H -2.81 -0.01 1.74
H -2.35 1.19 0.42
H -0.29 1.82 -0.28
H 0.88 2.18 0.99
H 2.12 1.44 -0.99
H 2.25 0.19 0.23
H 1.72 -0.96 -1.83
H 0.44 0.18 -2.23
H 1.23 -1.79 0.87
H -0.52 -2.33 1.03

19
product, 162 kJ/mol relative to the reactant
C -2.06 0.91 1.55
P -0.43 0.75 1.81
C 0.32 1.55 0.31
C 1.48 0.76 -0.30
C 1.05 -0.31 -1.30
C 0.01 -1.24 -0.73
O -1.24 -0.89 -1.13
C 0.28 -2.24 0.11
H -1.88 -1.41 -0.63
H -2.75 0.57 2.31
H -2.50 1.34 0.66
H -0.45 1.75 -0.43
H 0.69 2.51 0.67
H 2.16 1.45 -0.81
H 2.06 0.29 0.50
H 1.92 -0.88 -1.62
H 0.62 0.16 -2.18
H 1.30 -2.46 0.39
H -0.51 -2.85 0.54

Bond lengths, start to saddle to product (Å; atoms in order): C1–H9 1.09, 1.70, 3.19; P2–C8 1.87, 2.26, 3.51; O7–H9 2.62, 1.05, 0.96